Easiest reactions found, calculated (gas phase, no zero-point energy; relative to separate molecules; products in contact)

product, barrier, reaction energy (kcal/mol)

Start: C=C(C)OF.O/C=C1\CN1
CC(=O)CC1(C=[OH+])CN1.[F-]	11.9 ± 2.1	-19.4 ± 2.1
CC(=O)CC(O)C1=[NH+]C1.[F-]	13.3 ± 2.1	-6.1 ± 2.1
CC(=O)C[C@H](O)[C@@]1(F)CN1	18.6 ± 2.1	-132.0 ± 0.7